Calculated reactions, lowest barriers found (electronic energies, gas phase; products apart; closed-shell steps only; ±3 kJ/mol)

Start: N=C(CCl)c1ccccc1
  N/C(=C/Cl)c1ccccc1   Ea = 253 kJ/mol, ΔE = +13 kJ/mol  ([1,3] hydrogen shift)
  CCl.N#Cc1ccccc1   Ea = 422 kJ/mol, ΔE = +24 kJ/mol  (loss of chloromethane)
  N#CCCl.c1ccccc1   Ea = 429 kJ/mol, ΔE = +55 kJ/mol

---

Start: CSCC(=N)c1ccc(N)cc1
  C=C(N)c1ccc(N)cc1.C=S   Ea = 189 kJ/mol, ΔE = +126 kJ/mol
  CSCC(=N)C1=CCC(=N)C=C1   Ea = 344 kJ/mol, ΔE = +125 kJ/mol  ([1,3] hydrogen shift)
  CSCC#N.Nc1ccccc1   Ea = 439 kJ/mol, ΔE = +53 kJ/mol